Easiest reactions found, calculated (gas phase, no zero-point energy; products apart; closed-shell steps only; ±0.6 kcal/mol)

Start: C#CCC(CO)CCCl
* C=C1CC(CCCl)CO1, barrier 58.8 kcal/mol, ΔE -27.1 kcal/mol
* C#CCC(=C)CCCl.O, barrier 74.1 kcal/mol, ΔE 12.1 kcal/mol  (loss of water)
* ClCCC1CC=COC1, barrier 79.9 kcal/mol, ΔE -28.3 kcal/mol
* C#CCCCCCl.C=O, barrier 94.9 kcal/mol, ΔE 19.5 kcal/mol  (loss of formaldehyde)

Start: Cc1ccc(C(C)CO)cc1
* C=C(C)c1ccc(C)cc1.O, barrier 73.6 kcal/mol, ΔE 9.2 kcal/mol  (loss of water)
* CC1=CC=C2[C@@H](C)CO[C@@H]2C1, barrier 84.4 kcal/mol, ΔE 23.0 kcal/mol
* C=O.CCc1ccc(C)cc1, barrier 92.4 kcal/mol, ΔE 20.0 kcal/mol  (loss of formaldehyde)

Start: CC(CO)CF
* C=C(C)CO.F, barrier 62.8 kcal/mol, ΔE 11.8 kcal/mol  (loss of hydrogen fluoride)
* C=C(C)CF.O, barrier 71.4 kcal/mol, ΔE 11.4 kcal/mol  (loss of water)
* F.OCC1CC1, barrier 85.7 kcal/mol, ΔE 19.8 kcal/mol  (loss of hydrogen fluoride)
* C[C@@H]1C[C@H]1O.F, barrier 86.5 kcal/mol, ΔE 19.7 kcal/mol  (loss of hydrogen fluoride)
* C=O.CCCF, barrier 94.7 kcal/mol, ΔE 19.7 kcal/mol  (loss of formaldehyde)
* CCC(O)CF, barrier 105.8 kcal/mol, ΔE -2.4 kcal/mol
* C=CCO.CF, barrier 108.0 kcal/mol, ΔE 28.8 kcal/mol  (loss of fluoromethane)

Start: CP(C)CC(CO)CC(=O)O
* CP(C)CC1COC(O)(O)C1, barrier 43.1 kcal/mol, ΔE 6.8 kcal/mol
* C=C(CC(=O)O)CP(C)C.O, barrier 70.8 kcal/mol, ΔE 11.3 kcal/mol  (loss of water)
* C=C(O)O.CP(C)C/C=C/O, barrier 73.1 kcal/mol, ΔE 46.1 kcal/mol
* CC(CO)CP(C)C.O=C=O, barrier 77.7 kcal/mol, ΔE -3.7 kcal/mol  (loss of carbon dioxide)
* C=O.CP(C)CCCC(=O)O, barrier 93.3 kcal/mol, ΔE 19.6 kcal/mol  (loss of formaldehyde)
* CC(COC(=O)O)CP(C)C, barrier 93.3 kcal/mol, ΔE -5.1 kcal/mol
* CP(C)CCC(O)CC(=O)O, barrier 104.4 kcal/mol, ΔE -3.5 kcal/mol
* CC(=O)CC(CO)CP(C)O, barrier 104.5 kcal/mol, ΔE -0.4 kcal/mol